Lowest calculated barriers found (gas phase, electronic energies; products apart; closed-shell steps only; machine-learned potential)

**CC(=O)[C@@]1(N)C[C@H]1C**

| product | barrier (kcal/mol) | reaction energy (kcal/mol) | kind |
|---|---|---|---|
| C=CC/C(N)=C(/C)O | 35.6 ± 0.6 | 8.0 ± 0.6 |  |
| C/C=C\C(N)=C(\C)O | 68.2 ± 0.6 | 3.0 ± 0.6 |  |
| C=C(O)[C@@]1(N)C[C@H]1C | 69.9 ± 0.6 | 11.3 ± 0.6 | [1,3] hydrogen shift |
| C=C=O.C[C@@H]1C[C@H]1N | 87.3 ± 0.6 | 31.2 ± 0.6 | loss of ketene |
| C.CC1CC1=N.[C-]#[O+] | 89.4 ± 0.6 | 36.3 ± 0.6 |  |

**CCC[C@@H]1NCC[C@@H](O)S1**

| product | barrier (kcal/mol) | reaction energy (kcal/mol) | kind |
|---|---|---|---|
| CCC/C=N/CCC(O)S | 36.3 ± 0.7 | 13.1 ± 0.7 |  |
| CCCC(=S)NCCCO | 71.5 ± 0.7 | -1.6 ± 0.7 |  |
| CC/C=C/SC(O)CCN | 74.4 ± 0.7 | 15.0 ± 0.7 |  |
| CCCC(NCC)SC=O | 91.2 ± 0.7 | 2.4 ± 0.7 |  |
| C.O[C@@H]1CCN2CC[C@H]2S1 | 109.3 ± 2.1 | 28.3 ± 0.7 | loss of methane |

**CC[C@@]1(CC=O)C(=S)[C@@H]1C**

| product | barrier (kcal/mol) | reaction energy (kcal/mol) | kind |
|---|---|---|---|
| C=CC(C=S)(CC)CC=O | 53.6 ± 0.7 | -8.8 ± 0.7 |  |
| CC/C(CC=O)=C(/C)C=S | 58.6 ± 0.7 | -16.8 ± 0.7 |  |
| CCC(CC=O)C(C)=C=S | 62.0 ± 2.1 | -12.6 ± 0.7 |  |
| C=COSC1=C(CC)C1C | 62.1 ± 0.7 | 40.1 ± 0.7 | [3,3] sigmatropic shift |
| CC[C@@]1(/C=C/O)C(=S)[C@@H]1C | 68.1 ± 0.7 | 7.2 ± 0.7 | [1,3] hydrogen shift |

**CCC(C)/C=C(/C)S**

| product | barrier (kcal/mol) | reaction energy (kcal/mol) | kind |
|---|---|---|---|
| C/C=C/C(C)=S.CC | 62.6 ± 0.6 | 16.4 ± 0.6 | loss of ethane |
| C.CC/C=C/C(C)=S | 63.3 ± 0.6 | 14.3 ± 0.6 | loss of methane |
| C/C=C\C(C)=S.CC | 66.0 ± 0.6 | 21.1 ± 0.6 | loss of ethane |
| C.CC/C=C\C(C)=S | 67.3 ± 0.6 | 18.4 ± 0.6 | loss of methane |
| C.CCC(C)C=C=S | 103.1 ± 0.6 | 22.9 ± 0.6 | loss of methane |

**CC[C@@]12C=C1[C@@H]2P**

| product | barrier (kcal/mol) | reaction energy (kcal/mol) | kind |
|---|---|---|---|
| CCC1=C[C][PH2]=C1 | 12.2 ± 0.5 | -20.7 ± 0.6 |  |
| CCC1=C[C@@H]2P[C@H]12 | 21.4 ± 0.5 | -41.6 ± 0.5 |  |

**CC1=C(O)C(C)CO1**

| product | barrier (kcal/mol) | reaction energy (kcal/mol) | kind |
|---|---|---|---|
| CC(=O)[C@@]1(O)C[C@H]1C | 52.6 ± 2.0 | 1.7 ± 0.3 | [1,3] shift of a group |
| C[C@@H]1CO[C@@H](C)C1=O | 61.1 ± 0.3 | -12.4 ± 0.3 |  |
| C=C1OCC(C)C1=O.[H][H] | 62.8 ± 0.4 | 20.7 ± 0.3 | loss of hydrogen |
| CC1=C(O)[C-](C)C[OH+]1 | 82.2 ± 0.4 | 73.2 ± 0.4 | hydrogen shift |
| CCCOC(C)=C=O | 86.4 ± 0.4 | 20.9 ± 0.3 |  |